Loss of carbon dioxide, calculated barrier and reaction energy (electronic energies, gas phase; products apart; closed-shell steps only)

barrier, reaction energy in kcal/mol
C#CCOC=O>>C=C=C.O=C=O  54.0 ± 0.3  -23.3 ± 0.3
O=COCc1ccc(C(F)(F)F)cc1>>Cc1ccc(C(F)(F)F)cc1.O=C=O  76.7 ± 1.0  -21.3 ± 1.0
COc1ccc(COC=O)cc1>>C=C1C=CC(OC)=CC1.O=C=O  60.1 ± 0.5  10.6 ± 0.5
O=COCc1ccccc1>>C=C1C=CC=CC1.O=C=O  64.0 ± 0.4  11.6 ± 0.4
NC(=O)COC=O>>CC(N)=O.O=C=O  81.8 ± 0.5  -21.5 ± 0.5
O=COCc1ccco1>>C=C1CC=CO1.O=C=O  57.4 ± 0.4  -3.6 ± 0.4